Calculated relative energies of isomers, kJ/mol (gas phase, no zero-point energy; best shapes found; ±2 kJ/mol)

CCC(C)(O)COC=O < CCC(C)(CO)OC=O < C[C@]1(CO)CC[C@@H](O)O1 < CC(O)(CO)CCC=O
0, 4, 9, 50

CC1CCNC(=P)N1 < CC1CCNC(P)=N1 < C=CCCNC(=N)P < C=CC(C)/N=C(\N)P < CC(CCN)N=C=P < C=N/C(P)=N\C(C)C < CC1CCN=C([PH3+])[N-]1
0, 5, 70, 71, 82, 100, 194

N[C@H](S)[C@@H](Br)[C@H]1CN1 < [NH3+][C@H]([S-])[C@@H](Br)[C@H]1CN1 < [NH3+][C@H](S)[C-](Br)[C@H]1CN1
0, 60, 222

CC(C)=NNC(C)C=O < CC1=COC(C)(C)NN1 < C=C(C)NNC(C)C=O
0, 2, 42